Isomers by computed energy, eV (gas phase, no zero-point energy; best shapes found; machine-learned potential, ±0.03 eV)

CC[C@]1(O)CSC(C)(C)[C@@H]1C  0.00
CCC(=O)C(C)C(C)(C)SC  0.28
CC/C(O)=C(/C)C(C)(C)SC  0.91